Partners for Fc1ccc(C2=CC2)cc1: lowest calculated barriers found (gas phase, electronic energies; relative to separate molecules; from a machine-learned potential)

| partner | products | barrier (kJ/mol) | reaction energy (kJ/mol) |
|---|---|---|---|
| imidazole | Fc1ccc([C@]23C[C@H]2[C@@H]2C=N[C@H]3N2)cc1 | 91 ± 4 | -97 ± 4 |
| hydrogen sulfide | FC1=CC(S)C(=C2CC2)C=C1 | 130 ± 9 | -13 ± 3 |
| pyrrole | Fc1ccc([C@H]2C[C@@H]2[C@@H]2C=CN=C2)cc1 | 188 ± 4 | -116 ± 4 |
| hydrogen fluoride | Fc1ccc(C2(F)CC2)cc1 | 168 ± 3 | -134 ± 3 |
| formonitrile oxide | FC1=CC=C(C2=CC2)[C@H]2C=NO[C@@H]12 | 86 ± 4 | -56 ± 4 |